[R]C1CCCC1=O: calculated barriers for 23 substituents R (electronic energies, gas phase; closed-shell steps only; lowest routes found; from a machine-learned potential)

R = isopropyl: CC(C)C1CCCC1=O → CCCC(=C=O)C(C)C

| R | barrier (kcal/mol) | reaction energy (kcal/mol) |
|---|---|---|
| methyl | 83.6 ± 0.3 | 23.0 ± 0.3 |
| cyclobutyl | 83.0 ± 0.4 | 21.9 ± 0.4 |
| isopropenyl | 85.5 ± 0.4 | 17.5 ± 0.4 |
| acetoxy | 86.0 ± 0.4 | 28.6 ± 0.4 |
| isopropyl | 83.8 ± 0.4 | 22.5 ± 0.4 |
| carboxymethyl | 85.2 ± 0.4 | 24.8 ± 0.4 |
| bromo | 85.3 ± 0.5 | 26.0 ± 0.5 |
| chloro | 84.0 ± 0.5 | 26.8 ± 0.5 |
| propynyl | 79.5 ± 0.4 | 18.8 ± 0.4 |
| 4-fluorophenyl | 78.1 ± 0.9 | 19.3 ± 0.9 |
| difluoromethyl | 87.5 ± 0.6 | 23.2 ± 0.6 |
| cyanomethyl | 87.9 ± 0.6 | 24.9 ± 0.6 |
| fluoro | 84.3 ± 0.5 | 31.8 ± 0.5 |
| hydroxymethyl | 84.4 ± 0.3 | 24.0 ± 0.3 |
| methylthio | 84.4 ± 0.6 | 21.2 ± 0.6 |
| trifluoromethoxy | 86.6 ± 0.8 | 28.8 ± 0.8 |
| silyl | 84.5 ± 0.5 | 14.7 ± 0.5 |
| dihydroxyboryl | 80.7 ± 0.6 | 17.1 ± 0.6 |
| cyano | 83.1 ± 0.6 | 19.1 ± 0.6 |
| H | 87.6 ± 0.3 | 21.7 ± 0.2 |
| 2-oxopropyl | 84.7 ± 0.4 | 24.8 ± 0.4 |
| methoxy | 81.4 ± 0.4 | 29.4 ± 0.3 |
| ethyl | 83.8 ± 0.3 | 22.8 ± 0.3 |